Calculated reactions (electronic energies, gas phase; ±2 kJ/mol)

reaction, barrier (kJ/mol)
C/C(O)=C1/CC=C1N>>C=CC(N)=C=C(C)O,177
C/C(O)=C1/CC=C1N>>CC(=O)C1=C(N)CC1,245
C/C(O)=C1/CC=C1N>>CC(=O)C1CC=C1N,246
C/C(O)=C1/CC=C1N>>C=C(O)C1=C(N)CC1,292
C/C(O)=C1/CC=C1N>>C[C@H](O)[C@@]12C[C@@H]1C2=N,350
C/C(O)=C1/CC=C1N>>C/C(O)=C/CC=C=N,363
C/C(O)=C1/CC=C1N>>CC(O)C1=CC=C1N,368